Computed reactant, transition state and product (gas phase, no zero-point energy; ±0.03 eV)

O=C1[C@@H](Cl)C[C@](O)(S)[C@@]12CN2 → O.O=C1[C@@H](Cl)CC(=S)[C@@]12CN2 (loss of water)

Reactant (Å):
O 1.34 -0.79 2.22
C 0.80 -0.72 1.15
C 0.48 -1.91 0.23
Cl -0.93 -2.76 0.95
C 0.13 -1.27 -1.11
C -0.48 0.09 -0.76
O -1.86 0.00 -0.44
S -0.37 1.19 -2.20
C 0.34 0.53 0.45
C 0.15 1.80 1.17
N 1.37 1.59 0.40
H 1.29 -2.63 0.21
H -0.54 -1.87 -1.72
H 1.07 -1.12 -1.65
H -1.98 -0.74 0.17
H -1.37 1.99 -1.80
H 0.28 1.80 2.24
H -0.61 2.47 0.77
H 1.27 2.05 -0.51

Transition state (Å), 1.50 eV above it:
O 1.35 -0.77 2.26
C 0.83 -0.68 1.18
C 0.43 -1.86 0.28
Cl -1.09 -2.56 0.93
C 0.20 -1.23 -1.08
C -0.29 0.19 -0.79
O -1.81 0.16 -0.44
S -0.43 1.34 -2.15
C 0.45 0.58 0.46
C 0.24 1.87 1.15
N 1.48 1.64 0.42
H 1.17 -2.65 0.31
H -0.47 -1.78 -1.73
H 1.16 -1.12 -1.59
H -2.16 -0.74 -0.48
H -1.89 0.82 -1.40
H 0.34 1.88 2.23
H -0.50 2.53 0.71
H 1.38 2.08 -0.50

Product (Å), at -0.04 eV:
O 0.55 -0.61 2.17
C 0.62 -0.54 0.98
C 0.57 -1.70 -0.02
Cl -0.46 -3.04 0.53
C 0.13 -1.07 -1.34
C 0.64 0.35 -1.27
O -2.37 -0.39 0.45
S 1.05 1.30 -2.51
C 0.74 0.71 0.16
C 0.19 2.00 0.67
N 1.62 1.80 0.62
H 1.58 -2.10 -0.10
H -0.96 -1.03 -1.38
H 0.50 -1.60 -2.22
H -2.31 -1.23 0.91
H -3.17 0.02 0.79
H -0.25 1.97 1.66
H -0.28 2.63 -0.08
H 1.98 2.23 -0.23

Changing bonds at start, saddle and product (Å; atoms numbered as listed): C6–O7 1.41, 1.56, 3.54; S8–H16 1.34, 1.73, 5.50; O7–H16 2.46, 1.16, 0.96